Calculated reaction path (gas phase, electronic energies; machine-learned potential, ±0.6 kcal/mol)

CC(C)[C@@H](C#N)C[C@@H]1CO1 → CC(=O)CC(C#N)C(C)C

23
reactant, positions in Å
C 0.98 0.30 -0.70
C 0.00 0.13 0.47
C 0.60 0.68 1.70
N 1.09 1.10 2.66
C 1.43 1.72 -0.86
C 0.67 2.65 -1.70
O 1.89 2.08 -2.17
C -0.43 -1.33 0.72
C -1.02 -1.95 -0.54
C -1.43 -1.41 1.86
H 0.49 -0.01 -1.62
H 1.85 -0.35 -0.54
H -0.89 0.72 0.27
H 2.03 2.14 -0.06
H -0.22 2.30 -2.20
H 0.71 3.71 -1.49
H 0.47 -1.89 1.00
H -1.39 -2.95 -0.32
H -1.86 -1.35 -0.90
H -0.29 -2.03 -1.35
H -2.34 -0.87 1.61
H -1.70 -2.44 2.06
H -1.03 -0.98 2.78

23
transition state, 61.6 kcal/mol above the reactant
C 0.89 0.23 -0.89
C -0.05 0.14 0.31
C 0.54 0.85 1.45
N 1.03 1.43 2.32
C 1.42 1.64 -1.19
C 0.40 2.72 -1.27
O 2.30 1.71 -2.19
C -0.39 -1.31 0.71
C -1.00 -2.07 -0.46
C -1.34 -1.33 1.91
H 0.36 -0.11 -1.79
H 1.75 -0.42 -0.75
H -0.99 0.65 0.07
H 2.01 2.00 -0.31
H 0.28 3.23 -2.22
H 0.11 3.25 -0.37
H 0.55 -1.80 1.00
H -1.30 -3.07 -0.15
H -1.89 -1.55 -0.83
H -0.31 -2.18 -1.29
H -2.29 -0.86 1.65
H -1.55 -2.36 2.20
H -0.92 -0.81 2.76

23
product, -27.0 kcal/mol relative to the reactant
C 0.81 0.10 -1.08
C 0.13 0.09 0.30
C 1.02 0.71 1.29
N 1.73 1.19 2.06
C 1.31 1.46 -1.54
C 0.41 2.65 -1.32
O 2.39 1.57 -2.08
C -0.29 -1.32 0.76
C -1.26 -1.95 -0.24
C -0.93 -1.26 2.14
H 0.09 -0.23 -1.83
H 1.66 -0.58 -1.09
H -0.77 0.71 0.26
H 0.37 2.89 -0.26
H 0.80 3.51 -1.86
H -0.60 2.43 -1.65
H 0.61 -1.93 0.81
H -1.60 -2.91 0.13
H -2.14 -1.31 -0.37
H -0.80 -2.11 -1.22
H -1.83 -0.65 2.12
H -1.21 -2.26 2.47
H -0.25 -0.83 2.88

Bond lengths, start to saddle to product (Å; atoms in order): C5–H14 1.08, 1.12, 2.14; C6–O7 1.43, 2.34, 2.38; C6–H14 2.19, 2.01, 1.09


C=C[C@]([O-])(O)C[C@H]1CO1 → C=CC(=O)C[C-]1CO1.O (loss of water)

18
reactant, positions in Å
C 0.18 2.27 -1.69
C 0.26 1.51 -0.59
C -0.95 0.76 -0.04
O -2.09 1.00 -0.64
C -0.62 -0.75 0.05
C 0.54 -1.12 0.92
C 1.23 -2.40 0.79
O 1.85 -1.20 0.31
H 1.03 2.81 -2.07
H -0.78 2.34 -2.19
H 1.20 1.41 -0.06
H -1.53 -1.21 0.46
H -0.47 -1.14 -0.96
H 0.56 -0.63 1.89
H 1.72 -2.85 1.65
H 0.92 -3.09 0.02
O -1.00 1.19 1.41
H -1.85 1.64 1.37

18
transition state, 24.5 kcal/mol above the reactant
C 0.04 2.49 -1.73
C 0.14 1.36 -1.02
C -1.04 0.46 -0.86
O -2.16 0.81 -1.22
C -0.78 -0.90 -0.27
C 0.31 -0.91 0.78
C 1.00 -2.20 0.89
O 1.63 -1.18 0.11
H 0.89 3.15 -1.86
H -0.91 2.77 -2.18
H 1.06 1.05 -0.55
H -1.73 -1.25 0.15
H -0.52 -1.56 -1.11
H 0.32 0.03 1.82
H 1.51 -2.45 1.81
H 0.67 -3.06 0.31
O 0.35 0.85 2.72
H -0.57 1.10 2.85

18
product, +22.2 kcal/mol relative to the reactant
C 0.06 2.37 -1.92
C 0.20 1.22 -1.25
C -1.01 0.43 -0.84
O -2.13 0.89 -0.95
C -0.72 -0.94 -0.29
C 0.30 -0.87 0.85
C 1.08 -2.12 0.93
O 1.68 -1.05 0.22
H 0.93 2.94 -2.23
H -0.92 2.75 -2.15
H 1.16 0.80 -0.99
H -1.66 -1.36 0.07
H -0.34 -1.56 -1.12
H 0.08 0.21 2.30
H 1.56 -2.40 1.86
H 0.82 -2.98 0.29
O -0.10 0.82 3.10
H -0.78 1.40 2.76

Bond lengths, start to saddle to product (Å; atoms in order): C3–O17 1.52, 3.86, 4.06; C6–H14 1.08, 1.41, 1.82; H14–O17 2.45, 1.21, 1.02


CC(=O)NCC([SiH3])C#N → C/C(O)=N\CC([SiH3])C#N ([1,3] hydrogen shift)

19
reactant, positions in Å
C -0.10 0.43 -0.16
C -1.35 -0.29 0.37
C -1.83 0.36 1.59
N -2.21 0.92 2.53
N 0.97 0.43 0.81
C 2.30 0.15 0.65
C 2.79 -0.41 -0.67
O 3.07 0.32 1.57
Si -2.74 -0.32 -0.92
H 0.23 -0.08 -1.06
H -0.37 1.46 -0.44
H -1.09 -1.32 0.62
H 0.77 0.84 1.71
H 3.65 0.18 -0.97
H 3.14 -1.43 -0.49
H 2.07 -0.42 -1.48
H -2.22 -1.05 -2.10
H -3.91 -1.01 -0.36
H -3.07 1.06 -1.30

19
transition state, 41.1 kcal/mol above the reactant
C -0.16 0.47 -0.18
C -1.41 -0.22 0.39
C -1.90 0.48 1.57
N -2.34 1.07 2.46
N 0.94 0.40 0.74
C 2.18 0.05 0.53
C 2.85 -0.37 -0.72
O 2.80 0.14 1.66
Si -2.79 -0.36 -0.90
H 0.11 -0.01 -1.12
H -0.41 1.51 -0.40
H -1.13 -1.24 0.70
H 1.56 0.51 1.91
H 3.66 0.33 -0.94
H 3.30 -1.35 -0.57
H 2.17 -0.41 -1.56
H -2.27 -1.18 -2.01
H -3.96 -1.01 -0.29
H -3.13 0.99 -1.38

19
product, +8.3 kcal/mol relative to the reactant
C -0.17 0.41 -0.20
C -1.45 -0.25 0.32
C -2.01 0.47 1.46
N -2.50 1.06 2.32
N 0.83 0.44 0.84
C 2.04 0.13 0.62
C 2.73 -0.30 -0.63
O 2.91 0.17 1.65
Si -2.77 -0.38 -1.04
H 0.15 -0.12 -1.10
H -0.40 1.44 -0.49
H -1.21 -1.26 0.65
H 2.39 0.46 2.42
H 3.54 0.40 -0.84
H 3.18 -1.28 -0.47
H 2.07 -0.34 -1.48
H -2.21 -1.18 -2.14
H -3.97 -1.03 -0.49
H -3.09 0.98 -1.52

Bond lengths, start to saddle to product (Å; atoms in order): N5–H13 1.01, 1.32, 2.22; O8–H13 2.36, 1.32, 0.97